Calculated start, saddle point and product (gas phase, electronic energies; ±0.6 kcal/mol)

C/N=C/C(N)(O)Br → Br.C/N=C/C(N)=O (loss of hydrogen bromide)

14
reactant, positions in Å
C -0.560 -2.150 -1.012
N 0.177 -0.972 -0.600
C -0.452 -0.083 0.037
C 0.264 1.145 0.516
N 1.475 1.336 -0.075
O -0.465 2.304 0.517
Br 0.385 0.629 2.605
H -1.625 -2.095 -0.767
H -0.125 -3.021 -0.525
H -0.443 -2.279 -2.086
H -1.513 -0.138 0.292
H 1.950 0.477 -0.301
H 2.041 2.063 0.329
H -1.130 2.241 1.211

14
transition state, 1.9 kcal/mol above the reactant
C -0.497 -2.172 -0.899
N 0.187 -0.923 -0.634
C -0.459 -0.026 -0.012
C 0.251 1.244 0.266
N 1.467 1.356 -0.185
O -0.365 2.355 0.609
Br -0.131 0.399 2.784
H -1.555 -2.144 -0.630
H -0.007 -2.958 -0.326
H -0.393 -2.417 -1.954
H -1.499 -0.084 0.297
H 1.882 0.521 -0.574
H 1.998 2.188 0.000
H -0.902 2.118 1.395

14
product, -11.7 kcal/mol relative to the reactant
C -0.239 -2.233 -0.889
N 0.347 -0.908 -0.814
C -0.115 -0.114 0.059
C 0.452 1.267 0.184
N 1.416 1.568 -0.695
O 0.038 2.044 1.039
Br -2.221 1.034 3.095
H -1.039 -2.386 -0.161
H 0.546 -2.969 -0.728
H -0.628 -2.383 -1.894
H -0.920 -0.359 0.755
H 1.702 0.866 -1.356
H 1.845 2.473 -0.664
H -1.205 1.558 2.208

Bond lengths, start to saddle to product (Å; atoms in order): C4-Br7 2.16, 2.68, 3.96; O6-H14 0.96, 0.98, 1.77; Br7-H14 2.62, 2.34, 1.45


C=NOC(=C=CCCS)N=N → C=NOC#CCCCS.N#N (loss of nitrogen)

20
reactant, positions in Å
C -3.939 0.850 1.699
N -2.923 0.089 1.643
O -1.753 0.875 1.493
C -0.659 0.060 1.560
C 0.296 0.103 0.661
C 1.352 0.158 -0.111
C 1.565 -0.734 -1.301
C 1.497 0.025 -2.623
S 2.802 1.265 -2.853
N -0.570 -0.703 2.772
N 0.119 -1.737 2.771
H -3.861 1.929 1.651
H -4.894 0.357 1.801
H 2.111 0.908 0.092
H 2.545 -1.208 -1.216
H 0.807 -1.518 -1.307
H 0.526 0.501 -2.747
H 1.632 -0.670 -3.450
H 2.298 2.192 -2.033
H 0.509 -1.919 1.822

20
transition state, 10.4 kcal/mol above the reactant
C -4.061 0.970 1.795
N -3.014 0.328 1.469
O -1.901 1.213 1.489
C -0.784 0.533 1.183
C 0.120 0.616 0.269
C 1.309 -0.033 0.064
C 1.454 -1.029 -1.066
C 1.489 -0.364 -2.439
S 2.875 0.780 -2.686
N -0.461 -0.554 2.288
N 0.527 -1.202 2.255
H -4.044 2.023 2.049
H -4.978 0.403 1.805
H 2.217 0.513 0.318
H 2.368 -1.606 -0.918
H 0.608 -1.721 -1.043
H 0.557 0.164 -2.628
H 1.610 -1.120 -3.214
H 2.396 1.771 -1.926
H 1.168 -0.862 1.262

20
product, -50.4 kcal/mol relative to the reactant
C -3.930 1.306 1.222
N -2.881 0.626 0.998
O -1.753 1.518 1.013
C -0.647 0.858 0.755
C 0.403 0.314 0.541
C 1.668 -0.359 0.236
C 1.619 -1.144 -1.076
C 1.161 -0.316 -2.265
S 2.216 1.114 -2.638
N -0.785 -1.290 3.637
N 0.109 -1.756 3.204
H -3.908 2.376 1.390
H -4.854 0.749 1.241
H 2.458 0.392 0.178
H 2.612 -1.551 -1.273
H 0.933 -1.988 -0.962
H 0.142 0.037 -2.119
H 1.176 -0.920 -3.171
H 1.781 1.891 -1.640
H 1.932 -1.030 1.054

Bond lengths, start to saddle to product (Å; atoms in order): C4-N10 1.43, 1.58, 3.60; N11-H20 1.04, 1.23, 2.91; C6-H20 2.96, 1.46, 1.09